Lowest calculated barriers found (gas phase, electronic energies; reactants and products apart; closed-shell steps only)

# CC(O)(C#N)[N+](=O)[O-]
- CC(=O)C#N.O=NO: barrier 21.5 ± 0.6 kcal/mol, ΔE 5.8 ± 0.6 kcal/mol
- C=C(O)C#N.O=NO: barrier 43.9 ± 0.6 kcal/mol, ΔE 13.8 ± 0.6 kcal/mol
- CC(O)(C#N)ON=O: barrier 55.1 ± 0.6 kcal/mol, ΔE -3.3 ± 0.6 kcal/mol  ([1,2] shift of a group)

---

# CC#C/C=C\C(C)=O.O=[N+]([O-])O
- C/C=C(\C=C/C(C)=O)O[N+](=O)[O-]: barrier 28.5 ± 0.8 kcal/mol, ΔE -21.4 ± 0.8 kcal/mol  (addition)

---

# CC[C@@]1(Cl)P[C@H](C)N([SiH3])[C@H]1C
- CCC1=P[C@H](C)N([SiH3])[C@H]1C.Cl: barrier 46.5 ± 0.8 kcal/mol, ΔE 14.0 ± 0.8 kcal/mol  (loss of hydrogen chloride)

---

# C=CC(C)=O.NN
- C/C(O)=C/CNN: barrier 16.2 ± 0.5 kcal/mol, ΔE -14.3 ± 0.5 kcal/mol  (addition)
- C=CC(C)(O)NN: barrier 29.1 ± 0.5 kcal/mol, ΔE -10.6 ± 0.5 kcal/mol  (addition)

---

# N#CC(O)(CCO)CCC(=O)O
- N=C1OCCC1(O)CCC(=O)O: barrier 66.5 ± 0.8 kcal/mol, ΔE -5.7 ± 0.8 kcal/mol
- C=CC(O)(C#N)CCC(=O)O.O: barrier 74.3 ± 0.8 kcal/mol, ΔE 15.5 ± 0.8 kcal/mol  (loss of water)
- N#C/C(=C\CC(=O)O)CCO.O: barrier 76.8 ± 0.8 kcal/mol, ΔE 13.3 ± 0.8 kcal/mol  (loss of water)
- N#CC(O)(CC=C(O)O)CCO: barrier 79.6 ± 0.8 kcal/mol, ΔE 26.0 ± 0.8 kcal/mol  ([1,3] hydrogen shift)

---

# C=CC(=O)CCC#N.P
- C=CC(=O)CCC(=N)P: barrier 55.1 ± 0.6 kcal/mol, ΔE -5.0 ± 0.6 kcal/mol  (addition)

---

# O/C=C/N1COC1Cl
- C=N/C=C/O.O=CCl: barrier 36.1 ± 0.6 kcal/mol, ΔE -6.7 ± 0.6 kcal/mol  (retro-[2+2] cycloaddition)
- C=O.O/C=C/N=C/Cl: barrier 49.8 ± 0.6 kcal/mol, ΔE 1.8 ± 0.6 kcal/mol  (retro-[2+2] cycloaddition)
- O=CCN1COC1Cl: barrier 63.4 ± 0.6 kcal/mol, ΔE -8.6 ± 0.6 kcal/mol  ([1,3] hydrogen shift)

---

# C#CC/C=C\C(=O)CCl
- C#C/C=C/C=C(\O)CCl: barrier 28.3 ± 0.6 kcal/mol, ΔE 0.0 ± 0.6 kcal/mol  ([1,5] hydrogen shift)
- C#CC/C=C\C(O)=C/Cl: barrier 63.8 ± 0.6 kcal/mol, ΔE 9.5 ± 0.6 kcal/mol  ([1,3] hydrogen shift)
- ClCC1C=CC=C=CO1: barrier 64.4 ± 0.7 kcal/mol, ΔE 14.5 ± 0.6 kcal/mol
- C#C/C=C/C=C=O.CCl: barrier 74.0 ± 0.6 kcal/mol, ΔE 19.7 ± 0.6 kcal/mol  (loss of chloromethane)
- C#CCC=C=C(O)CCl: barrier 74.3 ± 0.6 kcal/mol, ΔE 23.7 ± 0.6 kcal/mol  ([1,3] hydrogen shift)

---

# C=CC(=O)CCl.[SiH4]
- C/C=C(/CCl)O[SiH3]: barrier 25.2 ± 0.5 kcal/mol, ΔE -44.0 ± 0.5 kcal/mol  (addition)
- O/C(=C\C[SiH3])CCl: barrier 36.3 ± 0.5 kcal/mol, ΔE -24.2 ± 0.5 kcal/mol  (addition)
- C=CC(CCl)O[SiH3]: barrier 38.4 ± 0.5 kcal/mol, ΔE -38.6 ± 0.5 kcal/mol  (addition)
- [SiH3]OC1(CCl)CC1: barrier 51.2 ± 0.5 kcal/mol, ΔE -33.2 ± 0.5 kcal/mol
- O=C(CCl)CC[SiH3]: barrier 55.8 ± 2.1 kcal/mol, ΔE -30.6 ± 0.5 kcal/mol  (addition)

---

# CPCC(C)(C)O
- C=C(C)C.CPO: barrier 62.1 ± 0.5 kcal/mol, ΔE 9.9 ± 0.5 kcal/mol
- CPC=C(C)C.O: barrier 66.0 ± 0.5 kcal/mol, ΔE 14.4 ± 0.5 kcal/mol  (loss of water)
- C=C(C)CPC.O: barrier 69.8 ± 0.5 kcal/mol, ΔE 15.7 ± 0.5 kcal/mol  (loss of water)
- CC(C)=O.CPC: barrier 86.1 ± 0.5 kcal/mol, ΔE 9.9 ± 0.5 kcal/mol  (loss of acetone)
- C.CPCC(C)=O: barrier 87.7 ± 0.5 kcal/mol, ΔE 6.6 ± 0.5 kcal/mol  (loss of methane)
- CPOC(C)(C)C: barrier 100.8 ± 0.5 kcal/mol, ΔE -6.7 ± 0.5 kcal/mol

---

# COC/C=C\C(=O)COC(F)(F)F
- CO/C=C/C=C(\O)COC(F)(F)F: barrier 33.9 ± 0.9 kcal/mol, ΔE 0.6 ± 0.9 kcal/mol  ([1,5] hydrogen shift)
- COCC=C=C(O)COC(F)(F)F: barrier 72.3 ± 0.9 kcal/mol, ΔE 23.9 ± 0.9 kcal/mol  ([1,3] hydrogen shift)
- CO/C=C/C=C=O.COC(F)(F)F: barrier 81.1 ± 0.9 kcal/mol, ΔE 22.4 ± 0.9 kcal/mol
- COC[C@@H](F)[C@@H]1CC1=O.O=C(F)F: barrier 86.4 ± 0.9 kcal/mol, ΔE 31.2 ± 0.9 kcal/mol

---

# CCCN(O)/C(C)=C\Cl
- CCC/N=C(\C)C(O)Cl: barrier 45.2 ± 2.1 kcal/mol, ΔE -46.7 ± 0.6 kcal/mol  ([1,3] shift of a group)
- CCCN1OC1(C)CCl: barrier 69.3 ± 0.6 kcal/mol, ΔE -1.4 ± 0.6 kcal/mol
- C/C(=C/Cl)NO.C=CC: barrier 75.3 ± 0.6 kcal/mol, ΔE 15.8 ± 0.6 kcal/mol  (loss of propene)